Calculated start, saddle point and product (electronic energies, gas phase; ±4 kJ/mol)

O=C(Cc1ccc([N+](=O)[O-])cc1)O[O-] → O=NOc1ccc(CC(=O)O[O-])cc1 ([1,2] shift of a group)

Start (Å)
C 0.769 -2.022 -0.106
C 1.377 -2.213 1.291
O 2.286 -1.504 1.680
O 0.773 -3.204 1.883
O 1.270 -3.533 3.204
C 0.200 -0.647 -0.287
C 1.023 0.482 -0.197
C 0.503 1.755 -0.373
C -0.854 1.893 -0.639
N -1.404 3.230 -0.849
O -2.607 3.332 -1.062
O -0.636 4.184 -0.808
C -1.701 0.799 -0.717
C -1.162 -0.467 -0.537
H 0.006 -2.776 -0.283
H 1.583 -2.172 -0.819
H 2.066 0.342 0.044
H 1.125 2.633 -0.309
H -2.751 0.947 -0.913
H -1.806 -1.334 -0.589

Saddle point (Å), 278 kJ/mol above the start
C 0.810 -1.994 -0.188
C 1.451 -2.272 1.174
O 2.410 -1.622 1.560
O 0.828 -3.254 1.754
O 1.355 -3.647 3.046
C 0.241 -0.606 -0.307
C 0.979 0.516 0.108
C 0.475 1.798 -0.017
C -0.792 1.927 -0.564
N -1.648 3.379 -0.343
O -2.811 3.676 -0.220
O -1.087 3.418 -1.539
C -1.566 0.874 -0.997
C -1.027 -0.406 -0.844
H 0.035 -2.731 -0.389
H 1.601 -2.116 -0.932
H 1.945 0.347 0.565
H 1.031 2.666 0.304
H -2.553 1.038 -1.402
H -1.615 -1.260 -1.153

Product (Å), 26 kJ/mol from the start
C 0.939 -2.015 -0.264
C 1.548 -2.249 1.122
O 2.474 -1.566 1.525
O 0.932 -3.239 1.701
O 1.423 -3.591 3.019
C 0.298 -0.660 -0.404
C 0.982 0.504 -0.035
C 0.391 1.753 -0.187
C -0.889 1.839 -0.712
N -2.109 3.548 0.285
O -2.591 4.602 0.119
O -1.469 3.097 -0.918
C -1.594 0.706 -1.076
C -0.992 -0.538 -0.918
H 0.211 -2.793 -0.482
H 1.759 -2.098 -0.980
H 1.967 0.403 0.397
H 0.913 2.655 0.096
H -2.593 0.804 -1.478
H -1.537 -1.432 -1.192

Bond lengths, start to saddle to product (Å; atoms in order): C9–N10 1.46, 1.70, 2.32; C9–O12 2.31, 1.81, 1.40